Computed reactant, transition state and product (gas phase, no zero-point energy; from a machine-learned potential, ±0.03 eV)

CC/C(C)=C\C(=C=N)CF → C/C=C(C)/C=C(\C=N)CF ([1,5] hydrogen shift)

22
reactant, positions in Å
C -1.54 -1.07 1.98
C -0.99 -0.91 0.56
C 0.48 -0.63 0.52
C 1.36 -1.48 1.39
C 1.04 0.32 -0.26
C 0.35 1.21 -1.21
C -0.59 0.78 -2.03
N -1.56 0.41 -2.69
C 0.82 2.62 -1.35
F 2.09 2.65 -1.94
H -1.13 -1.94 2.47
H -1.32 -0.19 2.59
H -2.62 -1.19 1.95
H -1.20 -1.82 -0.01
H -1.53 -0.11 0.06
H 1.20 -2.54 1.18
H 2.41 -1.25 1.23
H 1.13 -1.33 2.45
H 2.11 0.47 -0.21
H -1.34 0.03 -3.61
H 0.91 3.09 -0.38
H 0.15 3.20 -1.98

22
transition state, 1.33 eV above the reactant
C -1.59 -1.68 1.39
C -0.66 -1.05 0.38
C 0.61 -0.53 0.79
C 1.14 -0.76 2.17
C 1.19 0.40 -0.06
C 0.47 1.00 -1.10
C -0.87 0.68 -1.33
N -1.79 0.67 -2.19
C 1.01 2.19 -1.82
F 1.15 1.90 -3.18
H -1.20 -2.65 1.71
H -1.70 -1.06 2.28
H -2.57 -1.84 0.96
H -0.66 -1.56 -0.58
H -1.20 0.07 -0.16
H 1.16 -1.82 2.42
H 2.15 -0.36 2.25
H 0.53 -0.26 2.92
H 2.16 0.81 0.19
H -1.41 0.66 -3.14
H 1.99 2.47 -1.44
H 0.33 3.04 -1.75

22
product, -0.30 eV relative to the reactant
C -0.99 -2.55 1.38
C -0.38 -1.49 0.54
C 0.38 -0.45 0.94
C 0.79 -0.18 2.36
C 0.92 0.50 -0.04
C 0.26 1.10 -1.05
C -1.19 0.96 -1.26
N -1.85 1.30 -2.30
C 1.01 2.01 -1.97
F 1.08 1.46 -3.25
H -0.60 -3.53 1.11
H -0.81 -2.40 2.45
H -2.07 -2.58 1.22
H -0.55 -1.58 -0.53
H -1.75 0.56 -0.42
H 0.50 -0.98 3.04
H 1.88 -0.07 2.42
H 0.36 0.75 2.72
H 1.97 0.75 0.09
H -1.23 1.63 -3.03
H 2.02 2.17 -1.62
H 0.50 2.97 -2.08

Bond lengths, start to saddle to product (Å; atoms in order): C2–H15 1.09, 1.36, 2.64; C7–H15 2.46, 1.36, 1.09


NC(=O)C1CC=CC(=O)C1 → N=C(O)C1CC=CC(=O)C1 ([1,3] hydrogen shift)

19
reactant, positions in Å
O -0.93 -1.87 2.41
C -0.37 -1.34 1.47
C -0.14 -2.05 0.20
C 0.57 -1.51 -0.80
C 1.11 -0.11 -0.75
C 0.33 0.76 0.24
C 0.21 0.06 1.58
C -1.06 1.08 -0.31
N -1.08 1.85 -1.44
O -2.08 0.68 0.22
H -0.53 -3.06 0.14
H 0.76 -2.09 -1.69
H 2.16 -0.15 -0.44
H 1.10 0.32 -1.75
H 0.86 1.71 0.36
H 1.20 -0.04 2.02
H -0.41 0.62 2.28
H -1.97 2.16 -1.77
H -0.26 2.31 -1.77

19
transition state, 1.99 eV above the reactant
O -1.07 -1.80 2.30
C -0.43 -1.29 1.41
C -0.15 -2.01 0.15
C 0.62 -1.49 -0.81
C 1.21 -0.11 -0.73
C 0.41 0.79 0.23
C 0.19 0.08 1.56
C -0.89 1.17 -0.40
N -1.12 1.90 -1.46
O -2.04 0.80 0.05
H -0.58 -3.00 0.06
H 0.85 -2.08 -1.69
H 2.24 -0.18 -0.37
H 1.25 0.33 -1.72
H 0.97 1.71 0.39
H 1.16 -0.07 2.05
H -0.44 0.66 2.23
H -2.30 1.53 -1.01
H -0.41 2.37 -2.01

19
product, 0.52 eV relative to the reactant
O -1.12 -1.76 2.24
C -0.46 -1.26 1.36
C -0.17 -1.99 0.11
C 0.62 -1.47 -0.84
C 1.22 -0.09 -0.75
C 0.41 0.82 0.18
C 0.16 0.11 1.51
C -0.87 1.26 -0.51
N -0.98 2.00 -1.54
O -1.98 0.78 0.08
H -0.59 -2.98 0.02
H 0.85 -2.06 -1.72
H 2.24 -0.17 -0.38
H 1.28 0.35 -1.75
H 0.98 1.73 0.36
H 1.13 -0.04 2.00
H -0.46 0.70 2.18
H -2.73 1.11 -0.44
H -0.06 2.29 -1.87

Changing bonds at start, saddle and product (Å; atoms numbered as listed): N9–H18 1.00, 1.32, 2.24; O10–H18 2.48, 1.32, 0.97